Lowest calculated barriers found (gas phase, electronic energies; products apart)

CC[SiH2][C@@H]1C[C@H](N=O)N1

| product | reaction energy (kcal/mol) | barrier (kcal/mol) |
|---|---|---|
| CC[SiH2]O/N=C\CC=N | -51.2 ± 0.6 | 33.5 ± 0.7 |
| C=CN=O.CC[SiH2]C=N | 14.7 ± 0.6 | 53.7 ± 2.1 |
| CC[SiH-][C@@H]1C[C@H](N=O)[NH2+]1 | 51.6 ± 0.7 | 61.6 ± 0.6 |